Computed reactions and their energies (electronic energies, gas phase; reactants and products apart; machine-learned potential, ±3 kJ/mol)

Reactions of CNSC#N.NC(S)=C=C=S

| product | reaction energy (kJ/mol) | kind |
|---|---|---|
| CN(SC#N)C(N)(S)C=C=S | -49 | addition |
| CN(SC#N)C(N)(S)C#CS | 6 | addition |

* * *

Reactions of C=C(C(C)=O)C(=O)NC

| product | reaction energy (kJ/mol) | kind |
|---|---|---|
| C=C(C(C)=O)/C(O)=N\C | 78 | [1,3] hydrogen shift |
| C=C=C(C)O.CN=C=O | 200 |  |
| CC(=O)C1(C)C(=O)N1C | 138 |  |
| C/C(O)=C1/CCNC1=O | -34 |  |